Computed reactions and their energies (gas phase, electronic energies; products apart; closed-shell steps only; from a machine-learned potential)

reaction, reaction energy (eV)
O=C1OCCC1S >> O[C@]12OCC[C@H]1S2  0.99 ± 0.02
O=C1OCCC1S >> O=C1C=CCO1.S  0.70 ± 0.02
O=C1OCCC1S >> OC1=C(S)CCO1  0.84 ± 0.02
O=C1OCCC1S >> O=C=C(S)CCO  1.34 ± 0.02
O=C1OCCC1S >> O=CCC(S)C=O  0.82 ± 0.02
O=C1OCCC1S >> C=CC(S)C(=O)O  0.35 ± 0.02
O=C1OCCC1S >> CCOC(=O)C=S  0.79 ± 0.02
C#CCC1CCOC1=O >> C=C=C.O=C1C=CCO1  0.94 ± 0.02
C#CCC1CCOC1=O >> C=C=COC1=CCCO1  1.71 ± 0.02
C#CCC1CCOC1=O >> C#CCC(=C=O)CCO  1.53 ± 0.02
C#CCC1CCOC1=O >> C#CCC(C=O)CC=O  0.96 ± 0.02
C#CCC1CCOC1=O >> C#CCC(C=C)C(=O)O  0.40 ± 0.02
C#CCC1CCOC1=O >> C1=CO[C@H]2OCC[C@@H]2C=1  2.25 ± 0.02
C#CCC1CCOC1=O >> C1=COC2=C(C1)CCO2  -0.01 ± 0.02
COC1C(=O)OCC1S(C)=O >> COC1C=COC1=O.CSO  0.93 ± 0.03
COC1C(=O)OCC1S(C)=O >> COC1C(=O)OC[C-]1[S+](C)O  1.22 ± 0.03
COC1C(=O)OCC1S(C)=O >> COC1[CH-][S+](C)OCOC1=O  1.77 ± 0.03
COC1C(=O)OCC1S(C)=O >> COC(=C=O)C(CO)S(C)=O  1.71 ± 0.03
COC1C(=O)OCC1S(C)=O >> COC(C=O)C(C=O)S(C)=O  1.02 ± 0.03
COC1C(=O)OCC1S(C)=O >> COC1O[S+](C)[CH-]COC1=O  1.85 ± 0.03